Easiest reactions found, calculated (gas phase, no zero-point energy; products apart; ±0.6 kcal/mol)

From C=C=NC(C)C#N

| product | barrier (kcal/mol) | reaction energy (kcal/mol) | kind |
|---|---|---|---|
| CC=C=NCC#N | 31.8 | 2.1 | [3,3] sigmatropic shift |
| C=CC#N.CC#N | 37.2 | -9.6 |  |
| C#CN1C(=N)C1C | 70.6 | 49.2 |  |
| C#C/N=C\C.C#N | 78.6 | 35.5 | loss of hydrogen cyanide |
| C#CNC(C)C#N | 89.1 | 15.4 |  |

From C=N/C(=N/N(C)C)SCC

| product | barrier (kcal/mol) | reaction energy (kcal/mol) | kind |
|---|---|---|---|
| CC=S.CN=C=NN(C)C | 48.5 | 27.3 |  |

From C[C@H]1[C@H](Cl)OC[C@]1(C)O

| product | barrier (kcal/mol) | reaction energy (kcal/mol) | kind |
|---|---|---|---|
| CC1=COCC1(C)O.Cl | 42.9 | 17.1 | loss of hydrogen chloride |
| CC1=C(C)C(Cl)OC1.O | 71.7 | 10.1 | loss of water |
| C[C@@H](C=O)[C@@](C)(O)CCl | 74.1 | 1.0 |  |
| CC1=CO[C@@H](Cl)[C@@H]1C.O | 79.8 | 12.5 | loss of water |
| CCC(Cl)OCC(C)=O | 86.7 | 6.2 |  |
| C/C(=C\Cl)C(C)(O)CO | 89.8 | 12.4 |  |
| CO[C@@H](Cl)[C@H](C)C(C)=O | 90.8 | 6.7 |  |

From C=NC(=C)C(Br)CC

| product | barrier (kcal/mol) | reaction energy (kcal/mol) | kind |
|---|---|---|---|
| CCC(Br)C1=NCC1 | 37.6 | 1.2 | ring closure (ring of 4) |
| CCC1C/C1=N/CBr | 59.0 | 19.4 |  |
| C=NC(=C)CC(C)Br | 64.9 | -2.2 |  |